Computed reactions, easiest found (gas phase, electronic energies; relative to separate molecules; machine-learned potential, ±0.6 kcal/mol)

reactant: BC.C#Cc1ccc(N)cc1
product: CB/C=C/c1ccc(N)cc1
barrier: -1.3 kcal/mol
reaction energy: -53.2 kcal/mol

reactant: BC.C#Cc1ccc(N)cc1
product: C#C[C@@]1(BC)C=C[C@@H](N)C=C1
barrier: 33.9 kcal/mol
reaction energy: 9.2 kcal/mol

reactant: BC.C#Cc1ccc(N)cc1
product: C#CC1C=CC2(C=C1)[NH2+][BH-]2C
barrier: 45.1 kcal/mol
reaction energy: 0.7 kcal/mol

* * *

reactant: C#CC=C.C=[N+](C)[O-]
product: C#CC1CCN(C)O1
barrier: 11.2 kcal/mol
reaction energy: -28.0 kcal/mol

reactant: C#CC=C.C=[N+](C)[O-]
product: C#CC1CON(C)C1
barrier: 12.0 kcal/mol
reaction energy: -28.6 kcal/mol

reactant: C#CC=C.C=[N+](C)[O-]
product: C=CC1=CCN(C)O1
barrier: 13.0 kcal/mol
reaction energy: -48.5 kcal/mol

reactant: C#CC=C.C=[N+](C)[O-]
product: C=CC1=CON(C)C1
barrier: 15.1 kcal/mol
reaction energy: -48.2 kcal/mol

* * *

reactant: C#CN.C=CC(=C)OC
product: C=C(CCC=C=N)OC
barrier: 24.9 kcal/mol
reaction energy: -35.4 kcal/mol

reactant: C#CN.C=CC(=C)OC
product: COC1=CCC=C(N)C1
barrier: 26.6 kcal/mol
reaction energy: -64.7 kcal/mol

reactant: C#CN.C=CC(=C)OC
product: C=C(OC)C(C)C=C=N
barrier: 28.3 kcal/mol
reaction energy: -35.9 kcal/mol

reactant: C#CN.C=CC(=C)OC
product: CO/C(C)=C/CC=C=N
barrier: 40.7 kcal/mol
reaction energy: -34.8 kcal/mol

* * *

reactant: C=N/C(C)=C\O.N=CC1COC1
product: CC1=NC[C@H](C2COC2)N[C@H]1O
barrier: 32.0 kcal/mol
reaction energy: -33.8 kcal/mol

reactant: C=N/C(C)=C\O.N=CC1COC1
product: C=NC(=C)[C@H](O)[C@@H](N)C1COC1
barrier: 43.6 kcal/mol
reaction energy: -11.0 kcal/mol

* * *

reactant: CC1CCSB1CCl
product: CC1CCSCB1Cl
barrier: 42.2 kcal/mol
reaction energy: -7.7 kcal/mol

reactant: CC1CCSB1CCl
product: C/C=C/CSBCCl
barrier: 56.5 kcal/mol
reaction energy: 28.0 kcal/mol

reactant: CC1CCSB1CCl
product: CC1CC=[S+][BH-]1CCl
barrier: 64.3 kcal/mol
reaction energy: 34.3 kcal/mol

reactant: CC1CCSB1CCl
product: CC1CCSB(Cl)C1
barrier: 80.7 kcal/mol
reaction energy: -28.3 kcal/mol

reactant: CC1CCSB1CCl
product: C=CC(C)B(S)CCl
barrier: 81.1 kcal/mol
reaction energy: 19.2 kcal/mol

* * *

reactant: C#Cc1ccc(OC)cc1.C=P
product: C#CC1=C[C@H]2CP[C@@H]1C=C2OC
barrier: 17.8 kcal/mol
reaction energy: -10.2 kcal/mol

reactant: C#Cc1ccc(OC)cc1.C=P
product: C#C[C@@]12C=C[C@@](OC)(C=C1)PC2
barrier: 20.4 kcal/mol
reaction energy: 1.6 kcal/mol

reactant: C#Cc1ccc(OC)cc1.C=P
product: C=P/C=C/c1ccc(OC)cc1
barrier: 27.6 kcal/mol
reaction energy: -44.5 kcal/mol

reactant: C#Cc1ccc(OC)cc1.C=P
product: C#CC1=CC=C(OC)CC1P=C
barrier: 44.5 kcal/mol
reaction energy: 1.6 kcal/mol